Addition, calculated (gas phase, no zero-point energy; relative to separate molecules; closed-shell steps only; machine-learned potential, ±0.8 kcal/mol)

barrier in kcal/mol
C/N=C1/[C@H]2C[C@@H]12.C1=CSNC1 → CN[C@@]1([C@@H]2C=CNS2)[C@@H]2C[C@@H]21: 39.1
C1=CSCCC1.C=NCSCF → FCSCNCC1[C]SCCC1: 61.7
CC(=S)C(=S)Cl.OCCC(=S)Cl → CC(S)(S/C(Cl)=C/CO)C(=S)Cl: 19.3
CSN(O)C=O.P/N=C/CS → CSN(O)COP/N=C/CS: 53.0
C=C1N[SiH]1C.CC1=C[SiH]1N → C=C1[C@@H]([C@]2(C)N[Si@@H]2C)[Si@H]1N: 36.6
CC1C(=O)N1C.S=CCC1CP1 → C[C@@H]1[C@H](OP2C[C@H]2CC=S)N1C: 49.8